Loss of hydrogen sulfide: 12 computed examples (gas phase, no zero-point energy; products apart; closed-shell steps only; ±0.7 kcal/mol)

(reaction energy, barrier; kcal/mol)
- C=C(C(C)=C=S)C(C)(O)S → C=C(C(C)=O)C(C)=C=S.S: 8, 46
- CC1(S)PCCS1 → CC1=PCCS1.S: 12, 49
- C=C(C(C)=C=S)C(C)(O)S → C=C(O)C(=C)C(C)=C=S.S: 18, 56
- C/C(=C(/N)S)C1CS1 → CC(=C=N)C1CS1.S: 27, 62
- CC[C@](S)(CN)[C@H](C)N → CC/C(CN)=C(/C)N.S: 16, 66
- COC[C@](C)(S)[C@@H](C)N → COC/C(C)=C(/C)N.S: 15, 68
- CC(S)COC=S → C/C=C/OC=S.S: 22, 72
- CCO[C@H]1CCCC[C@@H]1S → CCOC1C=CCCC1.S: 23, 75
- CCO[C@H]1CCCC[C@@H]1S → CCOC1=CCCCC1.S: 17, 76
- CC1C(S)(CS)C12[PH]1=NC12Cl → CC1/C(=C\S)C12[PH]1=NC12Cl.S: 30, 80
- CCC/C(S)=C(\C)N → CCC=C=C(C)N.S: 36, 81
- C[Si]1(S)CC1 → C=[Si]1CC1.S: 76, 83